Addition, calculated reaction energy (gas phase, no zero-point energy; relative to separate molecules; closed-shell steps only; from a machine-learned potential)

(reaction energy; kcal/mol)
F/C=C1/NCS1.S=C1SC1Cl → F[C@@H](S[C@@H]1S[C@@H]1Cl)C1=NCS1: -33.1 ± 0.8
CN.CN(C)/C=C/O → CNC(O)CN(C)C: -22.0 ± 0.6
C#N.O/C=C\c1ccncc1 → N#CC1C=C(/C=C\O)CC=N1: +6.6 ± 0.8
C=C(O)C(N)=O.COCC(S)Br → COC[C@@H](Br)S[C@](C)(O)C(N)=O: -21.2 ± 0.8
C=C(C)/C=C\O.CC(=O)O → C=C(/C=C\O)CC(C)(O)O: +3.1 ± 0.4
B[C@@H]1C[C@H]1N.N=CC(O)=S → B[C@@H]1C[C@H]1NS/C(O)=C/N: -0.4 ± 0.7
Cl.O/C=C\B(O)O → OB(O)CC(O)Cl: -12.6 ± 0.5
O/C=C\c1cccs1.c1cc[nH]c1 → O=C[C@@H](c1cccs1)[C@H]1CC=CN1: -5.8 ± 0.9
Br.N#CC/C=C/O → N=C(Br)C/C=C/O: -5.7 ± 0.5
C#N.O/C=C\C1CO1 → N=CC(O)/C=C1/CO1: +2.5 ± 0.6
CC(Cl)C(=S)S.FC1=CPC1 → C[C@@H](Cl)C(=S)S[C@@H]1PC[C@H]1F: -26.0 ± 0.8
N#C/C=C\O.O=CO → N#CCC(O)OC=O: -15.4 ± 0.6
C#N.O/C=C/B(O)O → N=CC(C=O)B(O)O: -13.3 ± 0.6
CS/C=C/O.Oc1ccccc1 → CS[C@@H](C=O)[C@@H]1C=C(O)C=CC1: +2.9 ± 0.8
C=CO.CN → CNCCO: -16.4 ± 0.3
Cc1[nH][nH]ooc1O.O=c1socc1F → Cc1[nH][nH]ooc1OC1(O)SOC=C1F: +7.0 ± 1.1
C=CO.c1cc[nH]c1 → C=COC1C=CNC1: +9.1 ± 0.6
CS(=O)/C=C\O.O=CO → CS(=O)CC(O)OC=O: -14.2 ± 0.6
C=CC=C.O/C=C\CCO → C=C[C@@H](C)[C@H](C=O)CCO: -24.0 ± 0.4
C#CC/C=C/O.N → C=C(N)C/C=C/O: -33.8 ± 0.5
CC#C/C=C/O.c1c[nH]cn1 → CC=C=CC(O)c1ncc[nH]1: -21.9 ± 0.8
O/C=C/c1cccs1.S → OC(S)/C=C1\CC=CS1: +2.1 ± 0.6
O/C=C\C1CO1.c1cc[nH]c1 → O[C@@H](C[C@@H]1CO1)c1cc[nH]c1: -20.2 ± 0.8
C=CC/C=C\O.c1ccoc1 → C=CC/C(=C\O)C1C=CCO1: -2.8 ± 0.5
CO.O=C/C=C\O → O/C=C\C(O)CO: -19.0 ± 0.3